[3,3] sigmatropic shift, calculated (gas phase, electronic energies; closed-shell steps only; from a machine-learned potential)

reaction energy, barrier in kcal/mol
C=CCN(C=S)OC(N)N | C=CCS/C=N\OC(N)N | -3.9 ± 0.7 | 35.0 ± 0.7
C=CC(=C)C(N)(F)C=C | C=C=CCC/C=C(/N)F | +14.6 ± 0.6 | 60.8 ± 0.7
C=C=C(C=C)N(C)OC=C | C=C/C(=N/C)C(=C)CC=O | -63.0 ± 0.7 | 17.2 ± 0.7
C=COC(C)(C)C(Cl)=C=CN | CC(C)=C(Cl)/C(=C\N)CC=O | -34.9 ± 0.8 | 27.5 ± 0.8
Cl/C=C(\Br)N1CC=CS1 | S=C[C@@H]1CN=C(Br)[C@@H]1Cl | -21.9 ± 0.6 | 34.3 ± 0.6
C=C(C)N(SC=N)C(O)C#N | C/C(CNC=S)=N/C(O)C#N | -20.4 ± 0.8 | 37.1 ± 0.8
CO/C=N/SCC=C=O | C=CC(=O)C(N=S)OC | +25.2 ± 2.1 | 41.5 ± 0.6
C=CC(CC)(CC)N=C=O | CCC(=CCOC#N)CC | +25.7 ± 0.7 | 42.2 ± 0.7
N=CC1CN=C(C(=O)O)N1 | C=NC1(C(=O)O)NC=CN1 | +19.7 ± 0.7 | 72.5 ± 0.7
CC(C#CC=O)(C=O)OC=S | CC(=C=C(C=O)SC=O)C=O | -23.4 ± 0.8 | 28.5 ± 0.8